Isomers by computed energy, kcal/mol (electronic energies, gas phase; best shapes found; ±0.6 kcal/mol)

C=C1CC=C(N)C1=O < NC1C=CC=CC1=O < NC1=C[C@H]2C[C@H]2C1=O < C=C1C=CC(=N)C1O < [NH2+]=C1C=CCC=C1[O-] < N=C=C[C@H]1C[C@H]1[C]O
0.0, 4.9, 9.2, 14.3, 14.6, 91.1

C#C/N=C(F)\C=C\O < N#CCC1O/C1=C/F < OC1=C=C(F)N=CC1 < N#CCC(O)C#CF < N=C1CC(C#CF)O1 < C=C=NC1=C(F)C1O
0.0, 3.0, 6.1, 7.6, 20.8, 42.0

Cc1ncncc1O < CC1=C([O-])C=[N+]=CN1 < CC1=NC=NCC1=O < CC1N=CN=CC1=O < O=C1CN=CN2CC12 < C/C=N/C=N\C=C=O
0.0, 15.0, 19.9, 24.6, 41.1, 43.5

CNC1(C)C=CCO1 < CN/C(C)=C\C=C\O < C=N/C(C)=C\CCO < C/N=C(C)\C=C/CO < C=C(/C=C\CO)NC
0.0, 7.1, 10.8, 10.9, 11.1

C=C(/N=C(\N)[SiH3])C(N)=O < C/C(=N\C(=N)[SiH3])C(N)=O < C/C(=N\C(=N)[SiH3])C(=N)O < C/C(=C(\N)O)N1[SiH2]C1=N
0.0, 1.8, 15.6, 22.5

C[C@@H](Br)C[C@H](C)C=N < CCCC(C)(Br)C=N < C[C@H]1C[C@@](C)(Br)[C@@H]1N
0.0, 0.4, 3.8

CC(=O)C/C(C)=C(/C)N < C=C(C)C(C)(N)C(C)=O < C=C(CC(C)=O)C(C)N < C=C(CC(C)O)C(C)=N < C=C1C[C@](C)(O)[C@@]1(C)N
0.0, 6.8, 8.3, 12.0, 20.9

NC1=NC=COC1Cl < NC1=NC=C(Cl)OC1 < N/C(C=O)=N/C=C\Cl < NC1=COC(Cl)C=N1 < NC1=NC[C@]2(Cl)O[C@H]12 < NC1C=[O+][C-](Cl)C=N1
0.0, 4.2, 7.8, 10.7, 12.4, 50.0

C=CC1=CC(C)OCN1 < C=CC#CC(C)OCN < CC=C=C1CC1OCN
0.0, 30.7, 49.1

CCSC(=N)C1CCC1 < CCSC(N)=C1CCC1 < CCS/C([NH3+])=C1/[CH-]CC1 < CC[SH+]C([NH-])=C1CCC1
0.0, 7.3, 56.9, 65.1